Computed barriers and reaction energies (electronic energies, gas phase; reactants and products apart; closed-shell steps only)

reactant: COC[C:1]#[C:2]C.c1c[cH:4]cn[cH:3]1
product: COC[C:1]1=[C:2](C)[C@H:4]2C=C[C@@H:3]1N=C2
bonds: formed C1–C3, C2–C4
barrier: 33.8 ± 0.9 kcal/mol
reaction energy: -13.4 ± 0.8 kcal/mol

reactant: COC[C:1]#C[CH3:2].c1cc[cH:4][n:3]c1
product: COC[C:1](=C=[CH2:2])[CH:4]1C=CC=C[NH:3]1
bonds: broken C2–H5; formed C1–C4, H5–N3
barrier: 43.8 ± 0.8 kcal/mol
reaction energy: 10.5 ± 0.8 kcal/mol

reactant: COC[C:1]#C[CH3:2].c1cn[cH:4][cH:3]c1
product: COC[C:1](=C=[CH2:2])[CH:3]1C=CC=N[CH2:4]1
bonds: broken C2–H5; formed C1–C3, H5–C4
barrier: 50.1 ± 0.8 kcal/mol
reaction energy: 10.0 ± 0.8 kcal/mol

reactant: CC#CCO[CH3:1].c1c[cH:3][cH:2]cn1
product: CC#CCO[CH2:1][CH:2]1C=NC=C[CH2:3]1
bonds: broken C1–H4; formed C1–C2, H4–C3
barrier: 78.7 ± 2.2 kcal/mol
reaction energy: 7.4 ± 0.8 kcal/mol

reactant: CC#CCO[CH3:1].c1c[cH:3]cc[n:2]1
product: CC#CCO[CH2:1][CH:3]1C=C[NH:2]C=C1
bonds: broken C1–H4; formed C1–C3, H4–N2
barrier: 83.5 ± 0.8 kcal/mol
reaction energy: 4.7 ± 0.8 kcal/mol

---

reactant: C/C=N/[O:1][C:2](CC=N)(OC)[CH3:3]
product: C/C=N/[OH:1].CO[C:2](CC=N)=[CH2:3]
bonds: broken O1–C2, C3–H4; formed O1–H4
barrier: 58.9 ± 0.8 kcal/mol
reaction energy: 21.5 ± 0.8 kcal/mol

reactant: CO[C:3](C)([O:2]/N=[CH:1]/C)[CH2:4]C=N
product: CO/[C:3](C)=[CH:4]\C=N.C[CH2:1]N=[O:2]
bonds: broken O2–C3, C4–H5; formed C1–H5
barrier: 59.0 ± 0.8 kcal/mol
reaction energy: 34.5 ± 0.8 kcal/mol

reactant: C/C=N/O[C:1](OC)([CH3:2])[CH2:3]C=[NH:4]
product: C(=[CH2:3])[NH2:4].C/C=N/O[C:1](OC)=[CH2:2]
bonds: broken C1–C3, C2–H5; formed N4–H5
barrier: 62.9 ± 0.8 kcal/mol
reaction energy: 29.1 ± 0.8 kcal/mol

reactant: CO[C:3](CC=N)([O:2]/N=[CH:1]/C)[CH3:4]
product: CO[C:3](CC=N)=[CH2:4].C[CH2:1]N=[O:2]
bonds: broken O2–C3, C4–H5; formed C1–H5
barrier: 69.2 ± 0.8 kcal/mol
reaction energy: 37.3 ± 0.8 kcal/mol